[1,3] shift of a group: 6 computed examples (gas phase, electronic energies; closed-shell steps only)

barrier, reaction energy in kcal/mol
C=C1C(=S)CCN1O | OCC1=NCCC1=S | 48.5 ± 0.6 | -37.6 ± 0.6
CC#CC(O)Cl | CC(O)=C=CCl | 70.5 ± 0.4 | -1.0 ± 0.4
CC(C)(F)/N=C(\F)Br | CC(C)=NC(F)(F)Br | 58.7 ± 0.6 | -2.7 ± 0.6
C1CC2=C(O1)SCN2 | O=C1SCNC12CC2 | 41.4 ± 2.1 | -16.6 ± 0.6
C=C(F)OC=S | O=C(F)CC=S | 45.9 ± 0.4 | -24.8 ± 0.4
CN=C=C=C(C)OC | CN=C=C(C)C(C)=O | 56.4 ± 0.6 | -34.7 ± 0.6